Calculated relative energies of isomers, kJ/mol (gas phase, no zero-point energy; best shapes found; ±2 kJ/mol)

| isomer | energy |
|---|---|
| C[C@@]1(Cl)CC[Si@@]1(C)Cl | 0 |
| C=C[SiH](C)C(C)(Cl)Cl | 183 |
| CC(Cl)(Cl)[Si]1(C)CC1 | 221 |
| CC[Si]1(C)CC1(Cl)Cl | 226 |
| C=[Si](CC)C(C)(Cl)Cl | 279 |

---

| isomer | energy |
|---|---|
| NC1CCCC1=O | 0 |
| NC1=CCCC1O | 35 |
| C=CC(N)C(C)=O | 70 |
| C=CC(N)C(=C)O | 111 |
| C[C@@H]1C=C(O)[C@H]1N | 134 |
| C=C(O)C1(N)CC1 | 148 |

---

| isomer | energy |
|---|---|
| N#CCC(N)(N)S | 0 |
| N#CC(N)(N)CS | 11 |
| NC1(N)[C]NSC1 | 175 |

---

| isomer | energy |
|---|---|
| CSC1(NC#N)CC=CN1 | 0 |
| CS/C(CCC=N)=N\C#N | 0 |
| CSC1(N=C=[N-])CCC=[NH+]1 | 81 |
| CSC1(N=C=[N-])CC=C[NH2+]1 | 113 |

---

| isomer | energy |
|---|---|
| CCC(CC(C)=N)[SiH2]OC | 0 |
| C=C(N)CC(CC)[SiH2]OC | 18 |
| [CH-]=C([NH3+])CC(CC)[SiH2]OC | 306 |

---

| isomer | energy |
|---|---|
| C=C(N)CN(C)[SiH2]C(C)C | 0 |
| C[SiH2][C@@H]1C[C@@](C)(N)CN1C | 8 |
| C[SiH2]C(C)N(C)CC(C)=N | 55 |
| C=C(N)CN(C)C(C)[SiH2]C | 66 |
| CC1[SiH2]CC[C-]([NH3+])CN1C | 315 |